Isomers by computed energy, eV (electronic energies, gas phase; best shapes found; machine-learned potential, ±0.02 eV)

isomer,energy
CC1(N)NCC(=N)N1O,0.00
CC(=N)N(O)C(=N)CN,0.52
C=C(N)N(O)C(=N)CN,0.78

---

isomer,energy
C=C/C=C(/C)F,0.00
C=C(F)/C=C\C,0.16
CC1(F)C=CC1,0.47